[1,3] shift of a group, calculated (electronic energies, gas phase; closed-shell steps only; from a machine-learned potential)

barrier, reaction energy in kcal/mol
Nc1ccc(N2CC2)cc1 → NC1=CC2CCN=C2C=C1: 51 ± 2, -8 ± 1
O=C(O)N1CC1 → OC1=NCCO1: 50 ± 1, -8 ± 1
O=C(O)N1CC1F → OC1=NC(F)CO1: 48 ± 1, -13 ± 1
C[C@@H]1CCC[C@@H]2C(=S)P12 → CC1CCCC=C2SP21: 27 ± 2, -13 ± 1
O=[N+]([O-])N1CC1 → [O-][N+]1=NCCO1: 48 ± 1, -19 ± 1
N=C(N)C#CCF → C=C=C(F)C(=N)N: 68 ± 1, -2 ± 1
NC(=S)C1CNC1 → NC1=CCNCS1: 44 ± 1, -6 ± 1
CC(=O)N1CC1 → CC1=NCCO1: 44 ± 1, -17 ± 1
C[C@@H]1OCC=C2O[C@@H]21 → C[C@@H]1OC[C@@H]2C(=O)[C@H]12: 9 ± 1, -32 ± 1
CC(=O)N1CC1Cl → CC1=NCC(Cl)O1: 43 ± 1, -21 ± 1